Isomers by computed energy, kJ/mol (gas phase, no zero-point energy; best shapes found; ±3 kJ/mol)

| isomer | energy |
|---|---|
| NC=C=C1CCCCO1 | 0 |
| NC=C=CC1CCCO1 | 18 |
| N=CC=C=CCCCO | 27 |
| NC=C=C=CCCCO | 74 |
| NCC#C[C@H]1C[C@@H]1CO | 83 |